Easiest reactions found, calculated (electronic energies, gas phase; reactants and products apart; closed-shell steps only)

C1C2=C1P2.O=C1CNS1
→ C1=C(O[C@]23C[C@H]2P3)SN1: activation energy 76 ± 3 kJ/mol, ΔE -153 ± 3 kJ/mol  (addition)
→ O=CCNSP1C2=C1C2: activation energy 79 ± 3 kJ/mol, ΔE -145 ± 3 kJ/mol
→ OC1(C2=CC#[PH]2)CNS1: activation energy 127 ± 3 kJ/mol, ΔE -97 ± 3 kJ/mol
CCN1C=C(C)CC1
→ C=C.CC1C=NCC1: activation energy 243 ± 2 kJ/mol, ΔE 72 ± 2 kJ/mol  (loss of ethylene)
→ CCN1C[C@H]2[C@@H](C)[C@H]21: activation energy 326 ± 2 kJ/mol, ΔE 150 ± 2 kJ/mol
C=Nc1cnoc1
→ C=NC1(C=O)C=N1: activation energy 172 ± 9 kJ/mol, ΔE 64 ± 2 kJ/mol  ([1,3] shift of a group)
→ C1=NOC2CN=C12: activation energy 231 ± 2 kJ/mol, ΔE 181 ± 2 kJ/mol  (ring closure (ring of 4))
→ C=NC(=C=N)C=O: activation energy 257 ± 2 kJ/mol, ΔE -7 ± 2 kJ/mol
→ C=NC(=C=O)C=N: activation energy 380 ± 2 kJ/mol, ΔE -23 ± 2 kJ/mol
C=C1CC(C2=C(C)C(Br)C2)=N1
→ C=C=NC(=C)C1=C(C)C(Br)C1: activation energy 169 ± 3 kJ/mol, ΔE 18 ± 3 kJ/mol  (ring opening)
→ C=C1CC([C@H]2C=C[C@]2(C)Br)=N1: activation energy 369 ± 3 kJ/mol, ΔE 33 ± 3 kJ/mol
CO[C@]1(C)CNC[C@@]1(O)N=O
→ C=C(CNC/C(O)=N/O)OC: activation energy 145 ± 3 kJ/mol, ΔE -43 ± 3 kJ/mol
→ C=NCC(C)(OC)/C(O)=[NH+]/[O-]: activation energy 153 ± 3 kJ/mol, ΔE -11 ± 3 kJ/mol
→ CO/N=C(\O)CNCC(C)=O: activation energy 258 ± 3 kJ/mol, ΔE -91 ± 3 kJ/mol
→ C=NC[C@@](O)(N=O)[C@H](C)OC: activation energy 456 ± 3 kJ/mol, ΔE 57 ± 3 kJ/mol
CC1=CC1(O)O.O=CN1CO1
→ C=C1[C@H]([C@H](O)N2CO2)C1(O)O: activation energy 149 ± 3 kJ/mol, ΔE -85 ± 3 kJ/mol  (addition)